[R]CN=C=N with ammonium (hydrogen transfer between molecules): calculated barriers for 13 substituents R (gas phase, electronic energies; relative to the pair in contact; products in contact; lowest routes found; ±2 kJ/mol)

R = tert-butyl: CC(C)(C)CN=C=N.[NH4+] → CC(C)(C)CN=C=[NH2+].N

| R | barrier (kJ/mol) | reaction energy (kJ/mol) |
|---|---|---|
| tert-butyl | 4 | -3 |
| silyl | 5 | -2 |
| methyl | 5 | 1 |
| 2-oxopropyl | 6 | 3 |
| H | 7 | 3 |
| propargyl | 7 | 3 |
| dimethylamino | 8 | 6 |
| chloromethyl | 10 | 7 |
| propynyl | 11 | 8 |
| mercapto | 18 | 13 |
| dimethylphosphino | 22 | 17 |
| 2-thienyl | 26 | 20 |
| methoxycarbonyl | 46 | 38 |